Computed reactions, easiest found (gas phase, no zero-point energy; reactants and products apart; closed-shell steps only; from a machine-learned potential)

Reactions of CC(=C=O)C(=O)SCC(C)O

| product | barrier (kcal/mol) | reaction energy (kcal/mol) | kind |
|---|---|---|---|
| CC(=C=O)C=O.CC(O)C=S | 54 ± 1 | 33 ± 1 |  |
| C=C(C)O.CC(=C=O)C(O)=S | 58 ± 1 | 21 ± 1 |  |
| CC(O)CS/C(O)=C1/CC1=O | 66 ± 1 | 49 ± 1 |  |
| CC(=C=O)C(=O)S.CC(C)=O | 66 ± 1 | 11 ± 1 | loss of acetone |
| C=CCSC(=O)C(C)=C=O.O | 71 ± 1 | 17 ± 1 | loss of water |
| CC=O.CSC(=O)C(C)=C=O | 93 ± 1 | 16 ± 1 | loss of acetaldehyde |

Reactions of C[SiH]1OCNCC1=C=O

| product | barrier (kcal/mol) | reaction energy (kcal/mol) | kind |
|---|---|---|---|
| C=NCC(=C=O)[SiH](C)O | 46 ± 1 | 5 ± 1 |  |
| C[SiH]1OC=[NH+]C/C1=C/[O-] | 63 ± 1 | 25 ± 1 | [1,5] hydrogen shift |
| C=C(C=O)[SiH](C)OC=N | 74 ± 1 | 5 ± 1 |  |
| C=[SiH]OCNCC=C=O | 76 ± 1 | 60 ± 1 |  |
| C[SiH2]C(=C=O)CNC=O | 87 ± 1 | 23 ± 1 |  |

Reactions of C=CCC1(F)CCO1

| product | barrier (kcal/mol) | reaction energy (kcal/mol) | kind |
|---|---|---|---|
| C=CCC1=CCO1.F | 57 ± 1 | 28 ± 1 | loss of hydrogen fluoride |
| C=C.C=CCC(=O)F | 61 ± 1 | 0 ± 1 | retro-[2+2] cycloaddition |
| C=CCC(=C)F.C=O | 68 ± 1 | 21 ± 1 | retro-[2+2] cycloaddition |
| C=C/C=C(\F)CCO | 68 ± 1 | -2 ± 1 |  |
| C=C/C=C(/F)CCO | 71 ± 1 | -2 ± 1 |  |
| C=CC.FC1=CCO1 | 73 ± 1 | 38 ± 1 | loss of propene |
| C=CCC1(F)[CH-]C[OH+]1 | 94 ± 1 | 87 ± 1 | hydrogen shift |
| C=CC/C(F)=C/CO | 96 ± 1 | 2 ± 1 |  |

Reactions of CC#CP(C)C.N=NC1CO1

| product | barrier (kcal/mol) | reaction energy (kcal/mol) | kind |
|---|---|---|---|
| CC(=C=[P+](C)C)N[N-]C1CO1 | 29 ± 1 | 14 ± 2 | addition |
| C=C=C(NNC1CO1)P(C)C | 29 ± 1 | -11 ± 1 | addition |
| C/C=C(/N/N=C1/CO1)P(C)C | 42 ± 1 | -24 ± 1 | addition |

Reactions of N[C@@H]1C[C@@]1(Br)C#CCl

| product | barrier (kcal/mol) | reaction energy (kcal/mol) | kind |
|---|---|---|---|
| Br.C=C(C#CCl)C=N | 28 ± 1 | 2 ± 1 | loss of hydrogen bromide |

Reactions of C=C(C=O)C(N)(N)NO

| product | barrier (kcal/mol) | reaction energy (kcal/mol) | kind |
|---|---|---|---|
| C/C(=C\[O-])C(N)(N)[NH+]=O | 33 ± 1 | 25 ± 1 | [1,5] hydrogen shift |
| CC(C=O)=C(N)N.N=O | 49 ± 1 | 15 ± 1 |  |
| C=C(C=O)C(=N)NO.N | 53 ± 1 | 8 ± 1 | loss of ammonia |
| C=C(C=O)C(=N)N.NO | 55 ± 1 | 10 ± 1 |  |
| NC(N)(NO)C1=COC1 | 57 ± 1 | 27 ± 1 | ring closure (ring of 4) |
| C=C(C=O)/C(N)=N/O.N | 58 ± 1 | -3 ± 1 | loss of ammonia |

Reactions of C/C(O)=C1\C(=O)NC1(C)C=S

| product | barrier (kcal/mol) | reaction energy (kcal/mol) | kind |
|---|---|---|---|
| C/C(O)=C1\C(O)=NC1(C)C=S | 66 ± 1 | 12 ± 1 | [1,3] hydrogen shift |
| C.CC(=O)C1=C(C=S)NC1=O | 68 ± 1 | 23 ± 1 | loss of methane |
| C=C(O)C(=C=O)C(C)(N)C=S | 86 ± 1 | 20 ± 1 |  |

Reactions of CN(CF)CNO

| product | barrier (kcal/mol) | reaction energy (kcal/mol) | kind |
|---|---|---|---|
| C=NO.CNCF | 58 ± 1 | 10 ± 1 |  |
| CN(C=N)CF.O | 62 ± 1 | -35 ± 1 | loss of water |
| C=NC[NH+](C)[O-].F | 82 ± 1 | 31 ± 1 | loss of hydrogen fluoride |
| C=NCNO.CF | 92 ± 1 | 26 ± 1 | loss of fluoromethane |

Reactions of OC1C=C(S)NCC1

| product | barrier (kcal/mol) | reaction energy (kcal/mol) | kind |
|---|---|---|---|
| OC1C=C([S-])[NH2+]CC1 | 33 ± 1 | 17 ± 1 | [1,3] hydrogen shift |
| OC1CCNC(=S)C1 | 41 ± 1 | -15 ± 1 | [1,3] hydrogen shift |
| O.S=C1C=CCCN1 | 55 ± 1 | -4 ± 1 | loss of water |
| O.SC1=NCCC=C1 | 56 ± 1 | 8 ± 1 | loss of water |
| O.SC1=CC=CCN1 | 63 ± 1 | 13 ± 1 | loss of water |
| OC1C=C([SH2+])[N-]CC1 | 72 ± 1 | 66 ± 1 | [1,3] hydrogen shift |
| S[C@@H]1NCC[C@H]2O[C@@H]12 | 81 ± 1 | 18 ± 1 |  |
| C=CN/C(S)=C\CO | 92 ± 2 | 22 ± 1 |  |

Reactions of CC(C)[C@@H]1C(=O)N2C[C@@H]12

| product | barrier (kcal/mol) | reaction energy (kcal/mol) | kind |
|---|---|---|---|
| CC(C)/C=C/CN=C=O | 21 ± 1 | -29 ± 1 |  |
| C1=NC1.CC(C)C=C=O | 64 ± 1 | 38 ± 1 | retro-[2+2] cycloaddition |
| CC(C)[C@H](C=O)[C@@H]1C=N1 | 69 ± 1 | 14 ± 1 |  |
| CC(C)/C=C(/[O-])[N+]1=CC1 | 70 ± 2 | 68 ± 2 | ring opening |
| C=CC.OC1=CC2CN12 | 74 ± 1 | 53 ± 1 | loss of propene |

Reactions of C[C@@H]1C(=O)SC[C@@H]2C[C@H]21

| product | barrier (kcal/mol) | reaction energy (kcal/mol) | kind |
|---|---|---|---|
| C=CC/C=C/C.O=C=S | 45 ± 1 | -13 ± 1 |  |
| CC1=CCCCSC1=O | 56 ± 2 | -27 ± 1 |  |
| CC1CCC=CSC1=O | 58 ± 2 | -25 ± 1 |  |
| CC1CC=CCSC1=O | 59 ± 1 | -23 ± 1 |  |
| CC(=C=O)[C@@H]1C[C@H]1CS | 70 ± 1 | 9 ± 1 |  |
| CC1=C(O)SC[C@@H]2C[C@@H]12 | 79 ± 1 | 21 ± 1 | [1,3] hydrogen shift |
| C[C@H](C=O)[C@@H]1C[C@H]1C=S | 91 ± 1 | 5 ± 1 |  |

Reactions of N#CSN1CC1O

| product | barrier (kcal/mol) | reaction energy (kcal/mol) | kind |
|---|---|---|---|
| O/C=N/CN=C=S | 36 ± 1 | -36 ± 1 |  |
| N#CSNCC=O | 39 ± 1 | -19 ± 1 |  |
| N=C=S.OC1C=N1 | 43 ± 1 | 11 ± 1 |  |
| N=C=S.OC1=NC1 | 49 ± 1 | 7 ± 1 |  |